Lowest calculated barriers found (gas phase, electronic energies; relative to separate molecules; machine-learned potential, ±4 kJ/mol)

Reactant: C=C=C1OCS1.N/C=C(/F)CO
Product: C=C[C@]1([C@](F)(C=N)CO)OCS1
Barrier: 123 kJ/mol
Reaction energy: -178 kJ/mol